Calculated reaction energies (gas phase, no zero-point energy; reactants and products apart; ±0.3 kcal/mol)

CC[OH:3].COC[C:1]#[CH:2] → CC[O:3][C:1](COC)=[CH2:2] (addition): broken O3-H4; formed C1-O3, C2-H4; reaction energy -36.0 kcal/mol

CC[OH:3].COC[C:1]#[CH:2] → CC[O:3]/[CH:2]=[CH:1]/COC (addition): broken O3-H4; formed C1-H4, C2-O3; reaction energy -34.0 kcal/mol

COC[C:1]#[CH:2].C[CH2:3][OH:4] → COC/[C:1](=[CH:2]/[CH2:3]C)[OH:4] (two become one): broken C3-O4; formed C1-O4, C2-C3; reaction energy -45.3 kcal/mol

C#C[CH2:2][O:1]C.C[CH2:3]O → C#C[CH2:2][CH:3](C)O.C[OH:1] (exchange): broken O1-C2, C3-H4; formed O1-H4, C2-C3; reaction energy -14.9 kcal/mol